Easiest reactions found, calculated (gas phase, electronic energies; relative to separate molecules; products apart, ions in contact; closed-shell steps only)

[SiH3]NCC1=CCOCC1

| product | barrier (kcal/mol) | reaction energy (kcal/mol) | kind |
|---|---|---|---|
| C=CC(CC=O)CN[SiH3] | 70.5 ± 0.6 | +3.1 ± 0.6 |  |
| C=C/C(=C\CO)CN[SiH3] | 74.4 ± 0.7 | +12.1 ± 0.6 |  |
| C1=CCOCC1.C=N[SiH3] | 98.1 ± 2.1 | +27.7 ± 0.6 |  |

CC(C)(C)CCS

| product | barrier (kcal/mol) | reaction energy (kcal/mol) | kind |
|---|---|---|---|
| C=CC(C)(C)C.S | 69.6 ± 0.6 | +20.4 ± 0.5 | loss of hydrogen sulfide |
| C=S.CC(C)(C)C | 82.5 ± 0.5 | +25.3 ± 0.5 |  |
| C.CC1(C)CCS1 | 84.3 ± 0.5 | +16.2 ± 0.5 | loss of methane |
| CC(C)(C)CC=S.[H][H] | 85.7 ± 0.5 | +33.8 ± 0.5 | loss of hydrogen |
| C=CS.CC(C)C | 90.6 ± 0.5 | +24.2 ± 0.5 |  |
| CC1(C)CCSC1.[H][H] | 98.5 ± 2.1 | +16.9 ± 0.5 | loss of hydrogen |

CO[SiH2]C1(C(F)OC)CSC1

| product | barrier (kcal/mol) | reaction energy (kcal/mol) | kind |
|---|---|---|---|
| COC=C1CSC1.CO[SiH2]F | 25.0 ± 0.8 | -15.6 ± 0.8 |  |
| C=C([SiH2]OC)C(F)OC.C=S | 59.4 ± 2.1 | +29.4 ± 0.8 | retro-[2+2] cycloaddition |
| C=C(CS[SiH2]OC)C(F)OC | 60.2 ± 2.1 | -13.6 ± 0.8 |  |
| C=O.COC(F)C1([SiH3])CSC1 | 78.5 ± 0.8 | +48.8 ± 0.8 | loss of formaldehyde |
| C.C[O+]1[C@@H](F)C2(CSC2)[Si@@H]1[O-] | 89.0 ± 0.8 | +11.0 ± 0.8 | loss of methane |

CC/C(=C(/Cl)CN)N(C)N

| product | barrier (kcal/mol) | reaction energy (kcal/mol) | kind |
|---|---|---|---|
| CCC(/C=C/N)=[N+](/C)N.[Cl-] | 62.0 ± 0.7 | -13.8 ± 0.7 | loss of chloride |
| C=N/C(CC)=C(\Cl)CN.N | 69.8 ± 0.7 | -12.5 ± 0.7 | loss of ammonia |
| C.C=C(/C(Cl)=C\N)N(C)N | 83.7 ± 2.1 | +10.4 ± 0.7 | loss of methane |
| CC[C@@H](N(C)N)[C@@]1(Cl)CN1 | 87.8 ± 0.7 | +9.0 ± 0.7 |  |

C/C(F)=C1/CNCC1Cl

| product | barrier (kcal/mol) | reaction energy (kcal/mol) | kind |
|---|---|---|---|
| C=C(F)C1=CCNC1.Cl | 42.1 ± 0.6 | +18.5 ± 0.6 | loss of hydrogen chloride |
| CC(F)(Cl)C1=CCNC1 | 45.0 ± 0.6 | +1.3 ± 0.6 | [1,3] shift of a group |
| C/C(F)=C1\C=CNC1.Cl | 51.6 ± 0.6 | +11.5 ± 0.6 | loss of hydrogen chloride |
| C/C(F)=C1/C[NH2+]C[C-]1Cl | 70.4 ± 0.6 | +60.2 ± 0.6 | hydrogen shift |
| C=C=C1CNCC1Cl.F | 75.2 ± 0.6 | +28.7 ± 0.6 | loss of hydrogen fluoride |
| C=C(F)C(=C)C(Cl)CN | 75.2 ± 0.6 | +12.3 ± 0.6 |  |
| C=NC/C(=C\Cl)C(C)F | 79.8 ± 2.1 | +16.7 ± 0.6 |  |
| C=C([C@H](C)F)[C@@H](Cl)C=N | 81.4 ± 0.6 | +10.3 ± 0.6 |  |
| C[C@@H](F)[C@]12CN1C[C@H]2Cl | 98.0 ± 0.6 | +29.9 ± 0.6 |  |
| C=NCC(Cl)/C=C(\C)F | 110.4 ± 0.7 | +14.7 ± 0.6 |  |

C=NN1C=CC1N

| product | barrier (kcal/mol) | reaction energy (kcal/mol) | kind |
|---|---|---|---|
| C=N/N=C/C=C/N | 8.7 ± 0.5 | -26.4 ± 0.5 | ring opening |
| C=N/N=C/C=C\N | 18.7 ± 0.5 | -30.4 ± 0.5 | ring opening |
| C=N/N=C\C=C\N | 25.7 ± 0.5 | -25.0 ± 0.5 | ring opening |
| C/N=N/C=C\C=N | 36.5 ± 0.5 | -17.0 ± 0.5 |  |
| C#N.NC1CC=N1 | 41.7 ± 0.5 | -19.2 ± 0.5 | loss of hydrogen cyanide |
| C/N=N\C=C/C=N | 44.9 ± 0.6 | -8.3 ± 0.5 |  |

CC[C@@H]1CCO[C@@H](C)C1=O

| product | barrier (kcal/mol) | reaction energy (kcal/mol) | kind |
|---|---|---|---|
| C/C=C(/O)C(CC)CC=O | 70.5 ± 0.4 | +11.4 ± 0.4 |  |
| CCC1=C(O)C(C)OCC1 | 72.5 ± 0.4 | +7.4 ± 0.4 | [1,3] hydrogen shift |
| CCC1CCOC(C)=C1O | 74.6 ± 0.4 | +7.7 ± 0.4 | [1,3] hydrogen shift |
| C=C[C@@H](CC)C(=O)[C@H](C)O | 78.5 ± 0.4 | +11.4 ± 0.4 |  |

CCC1(C)C(=O)P1C

| product | barrier (kcal/mol) | reaction energy (kcal/mol) | kind |
|---|---|---|---|
| CC/C(C)=P\C.[C-]#[O+] | 30.0 ± 0.6 | -6.1 ± 0.6 | retro-[2+1] cycloaddition |
| C/C=C(C)/C(O)=P\C | 48.2 ± 2.1 | -1.7 ± 0.6 |  |
| C=C(CC)/C(O)=P\C | 49.0 ± 2.1 | +0.1 ± 0.6 |  |

[BH3-]/[NH+]=C/S(C)(=O)=O

| product | barrier (kcal/mol) | reaction energy (kcal/mol) | kind |
|---|---|---|---|
| CS(=O)O.[BH3-][N+]#C | 40.4 ± 0.5 | +18.5 ± 0.5 |  |
| [BH3-]/[NH+]=C/S(=C)(=O)O | 64.4 ± 0.5 | +45.6 ± 0.5 | [1,3] hydrogen shift |
| [BH3-][NH+]=C=S(C)(=O)O | 64.6 ± 0.5 | +45.9 ± 0.5 | [1,3] hydrogen shift |

BSCCC=C.Nc1cocn1

| product | barrier (kcal/mol) | reaction energy (kcal/mol) | kind |
|---|---|---|---|
| BSCCCCC1OC=NC1=N | 37.2 ± 0.8 | -23.8 ± 0.8 | addition |
| BSCC[C@@H](C)[C@@H]1OC=NC1=N | 37.6 ± 0.8 | -24.5 ± 0.8 | addition |
| BSCCC(=C)C1OCN=C1N | 46.5 ± 0.8 | -13.3 ± 0.8 | addition |
| BSCC/C=C\C1OCN=C1N | 55.6 ± 0.8 | -14.3 ± 0.8 | addition |
| BSC[C@@H](C=C)[C@@H]1N=C(N)CO1 | 57.5 ± 0.9 | -14.9 ± 0.9 | addition |
| BSCCC(C)Nc1cocn1 | 57.5 ± 0.8 | -20.2 ± 0.8 | addition |

CC=C=C=CCC(C)C

| product | barrier (kcal/mol) | reaction energy (kcal/mol) | kind |
|---|---|---|---|
| CCC#C/C=C/C(C)C | 63.4 ± 0.4 | -10.1 ± 0.4 | [1,5] hydrogen shift |
| C/C=C\C1=CCC(C)C1 | 80.0 ± 2.1 | -36.7 ± 0.4 |  |

CC(=O)OC(=[NH2+])Cc1ccc(C(F)(F)F)cc1

| product | barrier (kcal/mol) | reaction energy (kcal/mol) | kind |
|---|---|---|---|
| CC(=O)OC1=[NH+]C2(C=CC(C(F)(F)F)=CC2)C1 | 51.4 ± 1.2 | +39.6 ± 1.2 |  |
| CC(=O)OC=N.[CH2+]c1ccc(C(F)(F)F)cc1 | 98.9 ± 1.2 | +58.2 ± 1.2 |  |